Calculated reactions, lowest barriers found (gas phase, electronic energies; reactants and products apart; closed-shell steps only; machine-learned potential)

product, barrier, reaction energy (kcal/mol)

CSC1=COC(N(C)C)O1
CS/C(=C/N(C)C)OC=O	70.4 ± 0.7	-6.9 ± 0.7
CS[C]COC(=O)N(C)C	70.4 ± 0.7	+16.6 ± 0.7
C/N=C/OC(C)(C=O)SC	71.9 ± 0.7	-9.1 ± 0.7
C=[S+][C-]1COC(N(C)C)O1	80.2 ± 2.1	+37.1 ± 0.7  ([1,4] hydrogen shift)


CC(=O)C/C=C(\C)[SiH](C)Cl
C=C[C@](C)(C(C)=O)[Si@H](C)Cl	61.6 ± 0.7	+0.8 ± 0.7  ([1,3] shift of a group)
C=CC(=C)[SiH](C)Cl.CC=O	64.8 ± 0.7	+28.5 ± 0.7  (loss of acetaldehyde)
C=C=O.C=C[C@H](C)[Si@@H](C)Cl	70.3 ± 0.7	+29.9 ± 0.7  (loss of ketene)
C=C([C@H]1C[C@H](C)O1)[Si@@H](C)Cl	75.3 ± 2.1	+21.6 ± 0.7


C=C(CC)C(=C)N=N
C=C=C(C)CC.N#N	21.0 ± 0.6	-41.5 ± 0.6  (loss of nitrogen)
CCC1=C(N=N)CC1	40.8 ± 0.6	+3.0 ± 0.6  (ring closure (ring of 4))


C=NC(=C)/C(=C\[SiH](C)N)N=C
C=NC1=C[Si](C)(N)C/C1=N/C	52.5 ± 0.8	-24.8 ± 0.8


O=[N+]([O-])/C=C\C1CCC1.[CH2-][S+](C)C
C=O.CSC.O=N/C=C\C1CCC1	30.1 ± 0.9	-40.2 ± 0.9  (loss of formaldehyde)


OC=C=C=COC1CC1
O=CC=C=COC1CC1	53.1 ± 0.5	-17.9 ± 0.4  ([1,3] hydrogen shift)
C#C/C(=C/O)CCC=O	53.2 ± 0.4	-41.6 ± 0.4
C1=CC1.O=CC=C=CO	66.2 ± 0.4	+25.1 ± 0.4


C[C@H]1CC(O)(O)[C@@H]1C#N
C[C@H]1CC(=O)[C@@H]1C#N.O	48.8 ± 0.6	+11.7 ± 0.6  (loss of water)
CC(CC#N)CC(=O)O	53.6 ± 0.6	-26.6 ± 0.6
CC(C)C(C#N)C(=O)O	74.5 ± 0.6	-22.4 ± 0.6


C=NC(=S)C=N.O=C/C(Cl)=C/C1=NOO1
N=C/C1=N/COC(/C=C(\Cl)C=O)=N\OS1	7.2 ± 1.1	-65.4 ± 1.1
N=CC1=NC[C@](Cl)(C=O)[C@@H](C2=NOO2)S1	11.7 ± 1.1	-39.2 ± 1.1  ([4+2] cycloaddition)
N=CC1=NC[C@H](C2=NOO2)[C@@](Cl)(C=O)S1	13.7 ± 1.1	-35.9 ± 1.1  ([4+2] cycloaddition)